Isomers, calculated energies in kcal/mol (electronic energies, gas phase; best shapes found; from a machine-learned potential, ±0.7 kcal/mol)

C/C(N)=P\C(C)(Cl)Cl  0
CC(=N)PC(C)(Cl)Cl  0
C=C(N)PC(C)(Cl)Cl  2
C=C([NH3+])[P-]C(C)(Cl)Cl  36

C=C=C1CC/N=C\NCC1  0
C=C=C(C=C)CCNC=N  3
C=C/C1=C\CN/C=N/CC1  9
C=C=C1CCN[C@H]2NC[C@@H]12  9
C=[C-]C1=C2C[NH2+]C2NCC1  73

C#C[C@H](C)C[C@@H](C)C(N)=O  0
C=C=C(C)CC(C)C(N)=O  1
CC1=C=C[C@](N)(O)[C@H](C)C1  32

CCCC(=N)CC(C)=O  0
C=C(O)CC(=N)CCC  8
C=C(O)C/C(N)=C\CC  13

CC(C)C1=NC(Br)CO1  0
CC(C)C1(Br)N=CCO1  7
CC(C)/C(Br)=N/CC=O  11

CSN(C=C(C)C)C(C)=O  0
C=C(O)C(NSC)=C(C)C  22
CSN1C(=C(C)C)C1(C)O  36